Lowest calculated barriers found (gas phase, no zero-point energy; reactants and products apart)

Reactions of CONC#CN.S=C(Cl)N1CO1

| product | barrier (kcal/mol) | reaction energy (kcal/mol) | kind |
|---|---|---|---|
| CO[NH+]=C=C(N)C([S-])(Cl)N1CO1 | 6.7 ± 0.9 | -25.8 ± 0.8 | addition |
| COC(Cl)(SC(=N)[C]N)N1CO1 | 23.0 ± 0.8 | -53.5 ± 0.8 |  |
| CON(C#CN)C(S)(Cl)N1CO1 | 29.1 ± 0.9 | -14.4 ± 0.8 | addition |

Reactions of CC1=C(CO)NOCO1

| product | barrier (kcal/mol) | reaction energy (kcal/mol) | kind |
|---|---|---|---|
| C=O.CC(=O)C(=N)CO | 18.2 ± 0.6 | -23.2 ± 0.6 | retro-[4+2] cycloaddition |
| C[C@@H]1OCON[C@]12CO2 | 56.8 ± 0.6 | 12.8 ± 0.6 |  |
| C=O.CC1=CNOCO1 | 75.2 ± 0.6 | 21.6 ± 0.6 | loss of formaldehyde |

Reactions of C[C@@]12C=C[C@]1(CBr)C2

| product | barrier (kcal/mol) | reaction energy (kcal/mol) | kind |
|---|---|---|---|
| CC1=CC=C(CBr)C1 | 27.3 ± 2.1 | -47.4 ± 0.6 | ring opening |
| C[C@@]12C[C@@H]1C=C2CBr | 28.6 ± 0.6 | -1.1 ± 0.6 | [1,3] shift of a group |